Lowest calculated barriers found (gas phase, no zero-point energy; reactants and products apart; closed-shell steps only; machine-learned potential)

# CO/C(C)=N/COC(C)=O

| product | barrier (kJ/mol) | reaction energy (kJ/mol) | kind |
|---|---|---|---|
| C=NC(C)(OC)OC(C)=O | 148 ± 3 | 52 ± 3 | [3,3] sigmatropic shift |
| CC(=O)OCN(C)C(C)=O | 228 ± 3 | -71 ± 3 | [1,3] shift of a group |
| C=C(O)OC/N=C(\C)OC | 311 ± 3 | 115 ± 3 | [1,3] hydrogen shift |
| C=C=O.CO/C(C)=N/CO | 315 ± 3 | 169 ± 3 | loss of ketene |
| C=C=NCOC(C)=O.CO | 341 ± 3 | 169 ± 3 | loss of methanol |
| C=C(NCOC(C)=O)OC | 380 ± 3 | 46 ± 3 |  |

# CC#CC/N=C(\C[SiH3])OC

| product | barrier (kJ/mol) | reaction energy (kJ/mol) | kind |
|---|---|---|---|
| COC1=NCC=C(C)[SiH2]C1 | 222 ± 3 | -152 ± 3 |  |
| C#CC.C=N/C(=C/[SiH3])OC | 251 ± 3 | 150 ± 3 |  |
| C=O.CC#CCN[C]C[SiH3] | 361 ± 3 | 240 ± 3 | loss of formaldehyde |

# C#CC(C)/C(F)=C/Br

| product | barrier (kJ/mol) | reaction energy (kJ/mol) | kind |
|---|---|---|---|
| CC1=C(F)C(Br)C=C1 | 285 ± 2 | -143 ± 2 |  |

# BrCC1=CCO1.NOC(Cl)CF

| product | barrier (kJ/mol) | reaction energy (kJ/mol) | kind |
|---|---|---|---|
| FC[C@@H](Cl)ON[C@]1(CBr)CCO1 | 230 ± 4 | -126 ± 4 | addition |
| N[C@@H]1CO[C@@]1(Cl)CBr.O=CCF | 240 ± 9 | -220 ± 4 |  |

# C[C@@H]1O[C@H]1N(C)SC[SiH3]

| product | barrier (kJ/mol) | reaction energy (kJ/mol) | kind |
|---|---|---|---|
| CCC1O[SiH2]CSN1C | 242 ± 3 | -254 ± 3 |  |
| C=CC(O)N(C)SC[SiH3] | 267 ± 3 | -29 ± 3 |  |

# CC=C=C(CC)C(C)C(C)=O

| product | barrier (kJ/mol) | reaction energy (kJ/mol) | kind |
|---|---|---|---|
| C/C=C(/C)OC(C)C#CCC | 208 ± 2 | 91 ± 2 | [3,3] sigmatropic shift |
| C=CC(C)=O.CCC#CCC | 228 ± 2 | 104 ± 2 |  |
| C/C=C\[C@@]1(CC)CC(=O)[C@H]1C | 229 ± 9 | -20 ± 2 |  |
| C.CC=C=C(CC)C(C)=C=O | 366 ± 2 | 100 ± 2 | loss of methane |
| CC(=O)[C@@H](C)C1=C[C@H](C)CC1 | 438 ± 2 | -114 ± 2 |  |

# C[C@@H]1C(=O)[C@](F)(P)N(C)[C@@H]1C

| product | barrier (kJ/mol) | reaction energy (kJ/mol) | kind |
|---|---|---|---|
| C[C@@H]1C(=O)C(=P)N(C)[C@@H]1C.F | 119 ± 3 | 0 ± 3 | loss of hydrogen fluoride |
| C[C@@H]1[C@H](C)[C@]2(O)P[C@]2(F)N1C | 212 ± 9 | 93 ± 3 |  |
| C=CN(C)C(F)(P)/C(O)=C/C | 305 ± 3 | 122 ± 3 |  |
| CC1=C(O)[C@](F)(P)N(C)[C@@H]1C | 325 ± 3 | 30 ± 3 |  |
| CC[C@@H](C)N(C)[C@@]1(F)PC1=O | 379 ± 3 | 162 ± 3 |  |

# C#CCC/C(=N/CC(=C)C)OC

| product | barrier (kJ/mol) | reaction energy (kJ/mol) | kind |
|---|---|---|---|
| C#CCC/C(=[NH+]/[CH-]C(=C)C)OC | 319 ± 4 | 140 ± 4 | [1,2] hydrogen shift |